Lowest calculated barriers found (electronic energies, gas phase; products apart; closed-shell steps only; ±3 kJ/mol)

reaction, barrier, reaction energy (kJ/mol)
CC(O[B-](F)(F)F)=[N+](C)C>>CN(C)C(C)(F)OB(F)F  149  +120
CC(O[B-](F)(F)F)=[N+](C)C>>C/N=C(\C)[O+](C)[B-](F)(F)F  304  +123
CC(O[B-](F)(F)F)=[N+](C)C>>CC1=[N+](C)C[B-](F)(F)O1.F  321  +142
CC(O[B-](F)(F)F)=[N+](C)C>>C=C([OH+][B-](F)(F)F)N(C)C  322  +149
N#CON1C(=O)C1N>>N#COC(N)N=C=O  4  -357
N#CON1C(=O)C1N>>N#CO/N=C(/[O-])C=[NH2+]  14  -65
CC1(N)C(N)=CCC=C1F>>C[C@]1(N)[C@]2(N)C=CC[C@]12F  268  +91
CC1(N)C(N)=CCC=C1F>>CC1(N)C(=N)CCC=C1F  291  -1
CC1(N)C(N)=CCC=C1F>>CC(=N)/C(N)=C\C/C=C/F  449  +92
C=C(C)N(C)N/C(C)=C\C>>C=C([CH-]C)[NH2+]N(C)C(=C)C  350  +266